Isomers by computed energy, kcal/mol (gas phase, electronic energies; best shapes found; machine-learned potential)

C=CC(C)(F)C=C(C)C  0.0
C#CC(C)(F)CC(C)C  14.3 ± 0.6
C=C1CC1(F)CC(C)C  20.9 ± 0.6

C=CC1=NN=COC1(O)CC  0.0
C=C=C1N=NCOC1(O)CC  28.3 ± 0.8
C=C=C1[N-][NH+]=COC1(O)CC  37.2 ± 0.8

CNC(F)/C(Cl)=C(/Cl)CBr  0.0
C[C@@H](N)[C@](F)(Cl)/C(Cl)=C\Br  0.6 ± 0.7
CC(NF)/C(Cl)=C(/Cl)CBr  40.2 ± 0.7
C[C@@H]1N(F)[C@]1(Cl)[C@@H](Cl)CBr  49.6 ± 0.7
C[C@@H]1N(F)[C@@]1(Cl)[C@H](Cl)CBr  50.6 ± 0.7

C/C(N)=C(/[C]F)C(N)=O  0.0
CC1(N)C(F)=C1C(N)=O  6.5 ± 0.6
CC1(N)C(F)=C1C(=N)O  18.4 ± 0.6

CC1=CO[C@@H](C)[C@H](N)C1(C)C  0.0
C[C@@H]1O[C@H]2N[C@@H]1C(C)(C)[C@H]2C  1.4 ± 0.8
C[C@@H]1OC[C@]2(C)C[C@]2(C)[C@H]1N  12.7 ± 0.8
C/C(=C/OC(C)C=N)C(C)C  20.3 ± 0.8
CCO/C=C(/C)C(C)(C)C=N  22.1 ± 0.8

CCC1(O)OCCC1=O  0.0
CCC(=O)C(=O)CCO  3.9 ± 0.4
CCC1(O)[OH+]CC=C1[O-]  53.8 ± 0.4

C=CC(C)(CF)CC(=O)F  0.0
C=C(F)CC(C)(C=O)CF  16.7 ± 0.7
C[C@@]1(CF)C[C@@]2(F)C[C@@H]1O2  20.2 ± 0.7

O=C[C@H]1C[C@]1(F)C(=O)Br  0.0
O=C(Br)[C@@]1(F)[C@@H]2CO[C@@H]21  28.0 ± 0.6
O/C(Br)=C(/F)C1=COC1  33.9 ± 0.6

CC(C=O)C(C)(C)CF  0.0
C=C(CO)C(C)(C)CF  12.8 ± 0.6
CC(C)(CF)C1(C)CO1  17.8 ± 0.6

C/C=N/C(=O)OC(O)O  0.0
C/C=N\C(=O)OC(O)O  0.9 ± 0.6
CCN(OC=O)C(=O)O  23.6 ± 0.6
CCN1OC(O)OC1=O  27.9 ± 0.6
CCN(O)C(=O)OC=O  31.9 ± 0.6